Calculated reactions, lowest barriers found (gas phase, electronic energies; reactants and products apart; machine-learned potential, ±1.8 kJ/mol)

Start: CC=C=C(O)S

| product | barrier (kJ/mol) | reaction energy (kJ/mol) |
|---|---|---|
| C/C=C/C(O)=S | 152 | -144 |
| C/C=C/C(=O)S | 159 | -147 |
| CC=C=C=S.O | 176 | 33 |
| CC=C=C=O.S | 215 | 45 |
| CC(S)C#CO | 247 | 39 |


Start: CNC.N#CCC1=CCC1

| product | barrier (kJ/mol) | reaction energy (kJ/mol) |
|---|---|---|
| CN(C)C(=N)CC1=CCC1 | 196 | -56 |
| C=C(CC#N)CCN(C)C | 322 | -110 |
| CN(C)C1(CC#N)CCC1 | 347 | -104 |